Addition, calculated barrier (gas phase, no zero-point energy; relative to separate molecules; closed-shell steps only)

barrier in kJ/mol
CC(=O)F.c1ccncc1 | C=C(F)OC1C=CC=CN1 | 170 ± 3
C=CCCC(=O)F.CC(=O)O | C=CCCC(O)(F)OC(C)=O | 54 ± 3
C#N.O=C(F)CBr | [C-]#[N+]C(O)(F)CBr | 254 ± 2
CCC(=O)F.Oc1ccccc1 | C[C@H](C(=O)F)[C@H]1C=CCC(O)=C1 | 295 ± 4
C=CC(=C)C.O=C(F)CCl | C=CC(C)(C)O/C(F)=C/Cl | 162 ± 3
C/C=C/C#CCl.FC1CNC1=S | C[C@H](CC#CCl)SC1=NC[C@H]1F | 142 ± 4
FC1=C(Br)CO1.N=CC(O)=S | N=C=C(O)S[C@]1(Br)CO[C@H]1F | 212 ± 9
CC(=O)CCC(=O)F.NO | CC(O)(CCC(=O)F)NO | 141 ± 3
C#CCCC(=O)F.CN | C#CCCC(O)(F)CN | 340 ± 3
C=CC(=C)C.O=C(F)CCl | C/C=C(/C)CC(Cl)C(=O)F | 180 ± 3